[1,5] hydrogen shift: 11 computed examples (electronic energies, gas phase; closed-shell steps only)

reaction energy, barrier in kJ/mol
- C=[O+]CC(=C)C → C=C([CH2+])COC: 80 ± 1, 110 ± 1
- CC1=C(C(N)=S)N(N)N1 → C=C1NN(N)/C1=C(\N)S: 76 ± 3, 176 ± 3
- CC=C=C(Cl)C(C)=O → CC#C/C(Cl)=C(/C)O: 19 ± 2, 186 ± 2
- C/[O+]=C(/C=C/CC#N)OC(C)=O → COC(=C=CCC#N)OC(C)=[OH+]: 131 ± 4, 191 ± 4
- CC/C(C)=N/C(=O)N(C)N → C=C(CC)/N=C(/[O-])[NH+](C)N: 127 ± 3, 198 ± 3
- NC([SiH3])=C=C=C=S → NC(=[SiH2])C#CC=S: 58 ± 2, 206 ± 2
- CC1=CN=CC(=C=O)C1 → CC1=CC(=C=O)CN=C1: 7 ± 3, 237 ± 3
- CC1=C(C2=CC2)CO1 → CC1OCC1=C1C=C1: 56 ± 1, 292 ± 2
- CC1=C(F)C2=C(CC2)C1 → C=C1CC2CCC2=C1F: -16 ± 3, 304 ± 3
- NC#CC1=NCC1 → NC=C=C1CC=N1: 11 ± 2, 339 ± 2
- C=C1C=C(C)NS1 → C=C1C=C(C)SN1: 5 ± 2, 378 ± 2